[1,2] shift of a group: 12 computed examples (gas phase, electronic energies; closed-shell steps only)

(barrier, reaction energy; kcal/mol)
CC(N)(S)C#CF → C/C(N)=C(\S)[C]F: 32 ± 1, -3 ± 1
CC(CCO)PC(N)N → CC(CCO)[PH](N)=CN: 64 ± 1, 21 ± 1
CC1=CNC1(C)P(C)CO → CC1=CNC(C)=P1(C)CO: 60 ± 1, 2 ± 1
CS(=O)C=[N+]=NC(C)(C)C → CC(C)=[N+](C)/N=C\S(C)=O: 38 ± 1, -23 ± 1
O[C@H](P)[C@@H]1CN1 → O[PH2]=CC1CN1: 69 ± 1, 8 ± 1
CC1(C)C[SiH2]C1=N → CC1(C)[C]N[SiH2]C1: 48 ± 1, 4 ± 1
C=N[C@H](C)[C@@H](S)Br → C=NC(C)[CH-][SH+]Br: 41 ± 1, 28 ± 1
CC1CON1C(C)(C)C → CC1C[N+]1([O-])C(C)(C)C: 50 ± 2, 17 ± 1
OC(O)C1CCNSC1 → OC(O)C1CC[NH+]([S-])C1: 63 ± 2, 15 ± 1
C=C[C@H]1S[C@H](CS)SON1C → C=CC1SC(CS)S(=O)N1C: 26 ± 2, -38 ± 1
N=CCOON → N=CCO[NH2+][O-]: 16 ± 2, -10 ± 1
NN1CBC1(O)N=O → NN1C[BH-]1C(O)=[N+]=O: 10 ± 1, -8 ± 1